[1,5] hydrogen shift, calculated barrier and reaction energy (electronic energies, gas phase; closed-shell steps only; machine-learned potential)

barrier, reaction energy in kcal/mol
- CS(=O)CC(C)(N)[O-] → C=S([O-])CC(C)(N)O: 8.1 ± 0.6, +5.2 ± 0.6
- CC(N)([O-])Cc1ccc(C#N)cc1 → CC(N)(O)Cc1[c-]cc(C#N)cc1: 13.1 ± 0.9, +12.3 ± 0.9
- N/N=C1\C(=S)CCC1N → N=NC1=C(S)CCC1N: 15.1 ± 0.6, +10.6 ± 0.6
- N=C=C=C(N)SNS → N=C=CC(=[NH2+])SN[S-]: 15.5 ± 0.6, +4.1 ± 0.6
- CC(N)([O-])Cc1ccco1 → CC(N)(O)Cc1[c-]cco1: 16.5 ± 0.7, +14.1 ± 0.7
- CC1=C(C#CCF)N=NC1Br → CC1C(Br)=NN=C1C#CCF: 29.6 ± 0.8, -3.8 ± 0.8
- C/C=C(\C=N)CCN → C=C/C(=C\N)CCN: 31.9 ± 0.6, +1.3 ± 0.6
- C=C(C)/C=C(\C)C(=C)C → C=C(C)C(=C)C=C(C)C: 37.3 ± 0.4, -2.5 ± 0.4
- C=C(C=O)C(O)NC → C=[NH+]C(O)/C(C)=C/[O-]: 40.6 ± 0.6, +37.8 ± 0.6
- CC(=O)OC(=[NH2+])CCCl → CC(=[OH+])O/C(N)=C\CCl: 40.9 ± 0.6, +27.9 ± 0.6
- N=C=C=C(N)SNS → N=C(C#CN)SNS: 44.4 ± 0.6, +0.8 ± 0.6
- CSC1=NCSC(N)=C1C → CSC1=C(C)C(N)SC=N1: 54.9 ± 0.7, +7.7 ± 0.7
- CC#CC(=O)C(C)C → C=C=C=C(O)C(C)C: 61.0 ± 0.3, +18.0 ± 0.3
- CC1=C(C#CCF)N=NC1Br → C[C@@H]1C(=C=C=CF)N=N[C@H]1Br: 76.1 ± 0.8, +12.6 ± 0.8
- C=CC1=CC=C=CO1 → C=C=C1C=CC=CO1: 90.3 ± 0.3, -25.3 ± 0.3